Computed reactions and barriers (gas phase, electronic energies; products apart; closed-shell steps only)

reactant: C=C(C)C1[NH:1][C:2]1(N)[NH2:3]
product: C=C(C)C([NH2:1])[C:2](N)=[NH:3]
bonds: broken N1-C2, N3-H4; formed N1-H4
barrier: 31.4 ± 0.6 kcal/mol
reaction energy: -21.2 ± 0.6 kcal/mol

reactant: C=C(C)C1[NH:1][C:2]1(N)[NH2:3]
product: C=C(C)C1[N:1]=[C:2]1N.[NH3:3]
bonds: broken N1-H4, C2-N3; formed N3-H4
barrier: 58.5 ± 0.6 kcal/mol
reaction energy: 18.3 ± 0.6 kcal/mol

reactant: C/C=C(\S)C(C)[C:1](C)(C)[O:2][NH2:3]
product: C/C=C(\S)C(C)[C:1](C)(C)[NH2+:3][O-:2]
bonds: broken C1-O2; formed C1-N3
barrier: 61.8 ± 2.1 kcal/mol
reaction energy: 13.5 ± 0.8 kcal/mol

reactant: CCC1=C[CH:1](C)[NH:2]N1
product: CC[C-](/C=[CH:1]\C)[NH+]=[NH:2]
bonds: broken C1-N2
barrier: 46.2 ± 0.6 kcal/mol
reaction energy: 23.5 ± 0.6 kcal/mol

reactant: CCC1=[CH:1]C(C)[NH:2]N1
product: CCC1=[NH+][N-:2]C(C)[CH2:1]1
bonds: broken N2-H3; formed C1-H3
barrier: 52.5 ± 0.6 kcal/mol
reaction energy: 12.9 ± 0.6 kcal/mol

reactant: CC(C1=[CH:2]COCC1)=[CH2:1]
product: CC1=C2CCOC[CH:2]2[CH2:1]1
bonds: formed C1-C2
barrier: 48.1 ± 0.4 kcal/mol
reaction energy: 11.2 ± 0.4 kcal/mol